Isomers, calculated energies in kcal/mol (gas phase, no zero-point energy; best shapes found; from a machine-learned potential, ±0.6 kcal/mol)

isomer,energy
COC1(C(N)=O)N=C1C,0
COC1(C(=N)O)N=C1C,12
COC1(C(C)=N)NC1=O,15
CO[C@@]12N[C@]1(C)NC2=O,16
COC1(C(C)=N)OC1=N,18